Loss of water, calculated (gas phase, no zero-point energy; products apart, ions in contact; closed-shell steps only; ±0.6 kcal/mol)

(barrier, reaction energy; kcal/mol)
C=NC#C[C@]1(C)C[C@]1(C)O → C=NC#CC1(C)CC1=C.O: 78.0, 26.0
B/C=C(\N)CCO → B/C=C(\N)C=C.O: 68.0, 12.1
C[C@H](/C=N/O)[C@H](O)CS → C[C@H](C#N)[C@H](O)CS.O: 60.9, -32.7
C=CN1C[C@H](O)C[C@H]1N → C=CN1CC=CC1N.O: 70.6, 12.7
C[C@]1(O)[C@@H](N)O[C@@H]1O → C=C1[C@@H](N)O[C@@H]1O.O: 76.4, 21.5
C=NCSC(C)(O)NC → C=NCS/C(C)=N/C.O: 56.3, 10.0
C=CC([O-])(O)COC(C)=O → C=CC(=O)COC(=C)[O-].O: 22.5, 2.6